Isomers, calculated energies in kJ/mol (electronic energies, gas phase; best shapes found; ±2 kJ/mol)

isomer,energy
CC1CSCCCS1,0
C=C(C)SC(C)CS,56
C=CCSC(C)CS,72
CC(S)CSC1CC1,90
CC(CS)SC1CC1,91

isomer,energy
C=C1S[C@@]2(C)OC[C@@H]12,0
C=C1OCC1C(C)=S,4
C#COC/C=C(\C)S,121
C=C1[OH+]C/C1=C(/C)[S-],205

isomer,energy
C/C=C1\COC(F)O1,0
C=C(OC=O)C(C)F,1
C/C(F)=C1/COCO1,64
C/C(F)=C1\COCO1,69

isomer,energy
CCC(C)(O)N(C)S,0
CCC(C)(S)N(C)O,106
CCC(C)([S-])[NH+](C)O,151
CCC(C)(S)[NH+](C)[O-],166

isomer,energy
N=C(S)C1N=CC1=C=O,0
N=C1S[C@@H]2N[C@H]1C2=C=O,9
N=C1SC=[NH+]C1C#C[O-],76
N=C1C=[NH+]C(C#C[O-])S1,81

isomer,energy
CNCSC(=O)C(=O)O,0
C/N=C\SC(=O)C(O)O,74
C/N=C/SC(=O)C(O)O,74
C=NCSC(=O)C(O)O,89
CN1CSC(=O)C(O)O1,192
CN(O)CSC(=O)C=O,226
CN(C=S)OC(O)C=O,240
CN1CSC(O)=C(O)O1,267
CN1CS[C@@]2(O)O[C@H]2O1,314